Calculated reaction energies (electronic energies, gas phase; relative to separate molecules; ±0.7 kcal/mol)

{"reactant": "F[C@H]1O[C@]1(F)P.O=C1C=C1", "reactions_kcal_mol": [{"product": "C=CC(=O)P[C@@]1(F)O[C@@H]1F", "reaction_energy": -51}, {"product": "OC1=C[C@H]1P[C@@]1(F)O[C@@H]1F", "reaction_energy": -12, "type": "addition"}, {"product": "F[C@H]1O[C@]1(F)POC1C=C1", "reaction_energy": -18, "type": "addition"}]}